[R]C=C=C with hydrogen fluoride (addition): calculated barriers against R (electronic energies, gas phase; relative to separate molecules; closed-shell steps only; lowest routes found; from a machine-learned potential)

R = acetamido: C=C=CNC(C)=O.F → CC(=O)N/C=C\CF

barrier, kJ/mol
C=C=CC=O.F → O=C/C=C\CF: 225 ± 2
C=C=CNC(C)=O.F → CC(=O)N/C=C\CF: 215 ± 2
C=C=CC(F)F.F → FC/C=C\C(F)F: 222 ± 2
C=C=CP(C)C.F → CP(C)/C=C\CF: 226 ± 2
C=C=CC(C)=O.F → CC(=O)/C=C\CF: 227 ± 2
C=C=C.F → C=CCF: 226 ± 1
C=C=COc1ccccc1.F → FC/C=C\Oc1ccccc1: 204 ± 3
C=C=C[SiH3].F → FC/C=C\[SiH3]: 233 ± 1
C=C=CC#N.F → N#C/C=C\CF: 220 ± 2
C=C=CBr.F → FC/C=C\Br: 213 ± 2
C=C=CC(C)C.F → CC(C)/C=C\CF: 220 ± 2
C=C=Cc1ccc(Cl)cc1.F → FC/C=C\c1ccc(Cl)cc1: 221 ± 3